[1,3] hydrogen shift, calculated (electronic energies, gas phase; closed-shell steps only; machine-learned potential)

(barrier, reaction energy; kJ/mol)
CC#CPCC(C)=O → C=C(O)CPC#CC: 294 ± 2, 50 ± 2
CC/C=C(/F)SC(C)=O → C=C(O)S/C(F)=C\CC: 297 ± 3, 76 ± 3
C#C[C@@H](C(=O)O)[C@@H](F)CO → C#CC(=C(O)O)C(F)CO: 275 ± 3, 62 ± 3
C=C=C(Br)C(=C)C(=C)N → C=C=C(Br)C(=C)C(C)=N: 269 ± 3, -14 ± 3
C/C=C/C=[OH+] → C[CH+]CC=O: 228 ± 1, 134 ± 1
C=C1NCCO[SiH2]1 → CC1=NCCO[SiH2]1: 258 ± 2, -13 ± 2
CC/C(C=O)=C\C(N)CC → CC/C(=[C-]\C([NH3+])CC)C=O: 282 ± 3, 275 ± 3
CC(=O)CP → C/C(O)=C/P: 273 ± 1, 29 ± 1
NC(=O)CPc1ccco1 → N=C(O)CPc1ccco1: 201 ± 3, 54 ± 3
C#CC(=N\NCN)/C(C)=C/O → C#C/C(=N\NCN)C(C)C=O: 307 ± 3, -13 ± 3